Loss of ethane: 6 computed examples (electronic energies, gas phase; products apart; closed-shell steps only)

(barrier, reaction energy; kcal/mol)
CCC(=N)PC(N)=O>>CC.N#CPC(N)=O  98.8 ± 0.6  7.0 ± 0.6
CCC(=O)C(O)(CC)CN>>CC.CCC1(O)CNC1=O  95.6 ± 0.7  17.8 ± 0.7
CC/C(O)=C/[Si](C)(C)C>>CC.C[Si](C)(C)C=C=O  86.4 ± 0.6  10.1 ± 0.6
CC[C@@H](C)[C@@H](CO)C(C)C>>C=CC(CO)C(C)C.CC  112.6 ± 0.4  17.7 ± 0.4
CC/C(O)=C\OC>>CC.COC=C=O  91.5 ± 0.3  26.7 ± 0.3
C#CCC(C)(CC)C(C)C>>C#CCC(=C)C(C)C.CC  111.9 ± 0.4  21.0 ± 0.4